Computed reactions and their energies (gas phase, electronic energies; products in contact; ±1.5 kJ/mol)

**NC(Cl)C[O-]**

| product | reaction energy (kJ/mol) |
|---|---|
| N=CCO.[Cl-] | -153 |
| NC1CO1.[Cl-] | -75 |
| N[C]CO.[Cl-] | -29 |
| NC(Cl)[CH-]O | +159 |

**[O-]CC(F)Cl**

| product | reaction energy (kJ/mol) |
|---|---|
| FC1CO1.[Cl-] | -85 |
| O=CCF.[Cl-] | -170 |
| ClC1CO1.[F-] | +34 |
| OC[C-](F)Cl | +62 |
| F.[O-]/C=C/Cl | -93 |

**O=C(O)C(Cl)C[O-]**

| product | reaction energy (kJ/mol) |
|---|---|
| C=O.[O-]/C(O)=C/Cl | +29 |
| [O-]/C(O)=C(/Cl)CO | -39 |